[4+2] cycloaddition, calculated (gas phase, electronic energies; relative to separate molecules; ±4 kJ/mol)

barrier, reaction energy in kJ/mol
C1=CNNCN=1.C=Nc1ccsn1 | C1=CC2=NCC3=NCNNC3N2S1 | 3 | -243
CC(=S)CN.FC1=CN=CC1 | C[C@]1(CN)S[C@H]2C[C@]1(F)C=N2 | 42 | -139
C=C/C=C1\CS1.S=C1N2CC12S | S[C@]12CN1[C@]21SCC=C[C@]12CS2 | 71 | -148
O=C=NC(=O)S.O=NC(=O)N=S=O | O=NC1(N=S=O)OC(=O)N=C(S)O1 | 74 | -3
FC1=NCC=C1.O=C=C/C=C/Cl | O=C1C=C[C@H](Cl)[C@H]2C(F)=NC[C@@H]12 | 96 | -189
CC(=O)C(C)C.O=c1cccco1 | CC(C)[C@]1(C)O[C@H]2C=C[C@@H]1C(=O)O2 | 125 | -36